Calculated barriers for different R in [R]CN=C with methyl vinyl ether (addition) (gas phase, no zero-point energy; relative to separate molecules; lowest routes found; machine-learned potential, ±0.7 kcal/mol)

R = cyanomethyl: C=COC.C=NCCC#N → COCCC/N=C/CC#N

| R | barrier (kcal/mol) | reaction energy (kcal/mol) |
|---|---|---|
| H | 36.1 | -21.5 |
| chloromethyl | 35.4 | -22.3 |
| allyl | 31.8 | -25.2 |
| methylsulfinyl | 30.2 | -20.7 |
| cyanomethyl | 35.9 | -21.8 |
| acetoxy | 35.4 | -24.2 |
| 2-hydroxyethyl | 32.9 | -23.8 |
| acetamido | 33.3 | -30.2 |
| hydroxymethyl | 35.2 | -26.0 |